Isomers, calculated energies in kJ/mol (electronic energies, gas phase; best shapes found; machine-learned potential, ±2 kJ/mol)

| isomer | energy |
|---|---|
| Cc1sc(O)cc1S | 0 |
| CC(S)(S)C=C=C=O | 175 |
| C/C(S)=C(/S)C#CO | 217 |
| CC(=S)C(S)C#CO | 232 |
| C[C@]1(S)S[C@H]1C#CO | 232 |

---

| isomer | energy |
|---|---|
| O=C/C(F)=C\CCl | 0 |
| O=CC(Cl)/C=C/F | 10 |
| O/C=C(F)/C=C/Cl | 12 |
| O[C@H]1C(F)=C[C@@H]1Cl | 56 |
| F[C@]12C[C@H](Cl)[C@H]1O2 | 99 |

---

| isomer | energy |
|---|---|
| CC1=CN=CCC1 | 0 |
| CC1=CCCN=C1 | 3 |
| CC1=CNCC=C1 | 14 |
| C[C@H]1[C@@H]2CC=N[C@H]12 | 44 |
| C=C/C(C)=C\N=C | 79 |
| CC1=CN2CC2C1 | 85 |
| CC1=CCC=[NH+][CH-]1 | 102 |

---

| isomer | energy |
|---|---|
| C=C(C)C(=O)CO | 0 |
| C=C(CO)C(C)=O | 3 |
| C[C@]12C[C@@]1(CO)O2 | 239 |

---

| isomer | energy |
|---|---|
| C#CCN/C=N/C | 0 |
| C=NC1NCC1=C | 4 |
| C1=C2CCNC2N1 | 14 |
| C=NCC1=CNC1 | 31 |

---

| isomer | energy |
|---|---|
| C[C@@H](O)[C@@H]1SC1(C)C | 0 |
| C=C(C)C(CO)SC | 40 |
| CSC(CO)=C(C)C | 42 |
| CS[C@H]1[C@@H](O)C1(C)C | 67 |